[1,5] hydrogen shift, calculated (gas phase, electronic energies; closed-shell steps only; machine-learned potential)

(barrier, reaction energy; eV)
C=C=C(F)C1=C(C)C1 → C=C/C(F)=C1/CC1=C: 1.64 ± 0.02, -0.82 ± 0.02
CC/C(C)=C1\C=CO1 → C=C(CC)C1=CCO1: 3.20 ± 0.02, -0.10 ± 0.01
C/C=C\C(=C=O)N(C)CNC → C=C/C=C(/[C-]=O)[NH+](C)CNC: 2.31 ± 0.03, +2.25 ± 0.03
C=C1C([SiH3])=N[C@H](Cl)[C@@H]1O → CC1=C([SiH3])N=C(Cl)C1O: 3.26 ± 0.03, -0.06 ± 0.03
C=C(C)C1=C2CC21 → CC(C)=C1C2=C1C2: 3.40 ± 0.09, +1.34 ± 0.01
C=C1NCC([SiH3])=C1C=S → Cc1[nH]cc([SiH3])c1C=S: 2.91 ± 0.03, -1.21 ± 0.03
CC(C)/C=C(N)\C=C\N → CC(C)=C/C(N)=C\CN: 1.85 ± 0.03, +0.19 ± 0.03
CC(C)=C(C=O)CCl → C=C(C)/C(=C\O)CCl: 1.38 ± 0.02, +0.36 ± 0.02
C=NC(=C=N)CC=O → C/N=C(\C#N)CC=O: 1.32 ± 0.02, -1.16 ± 0.03
C=C(C)C1=C2CC21 → CC(C)=C1C2=CC21: 2.97 ± 0.01, +0.33 ± 0.01